Isomers by computed energy, kcal/mol (gas phase, electronic energies; best shapes found; machine-learned potential)

| isomer | energy |
|---|---|
| O[C@H]1CC[C@H]2COCN2C1 | 0.0 |
| C=C1CCC(O)CN1CO | 4.6 ± 0.7 |
| C=C1[CH-]CC(O)C[NH+]1CO | 57.8 ± 0.7 |

| isomer | energy |
|---|---|
| CN1SC(CCl)=CC12CC2 | 0.0 |
| C=NC1(/C=C(\S)CCl)CC1 | 2.5 ± 0.7 |
| C=NC1(CC(=S)CCl)CC1 | 2.8 ± 0.7 |
| C/N=[S+]\[C-](C=C1CC1)CCl | 36.8 ± 0.7 |
| CN1SC2(CCl)C=C1CC2 | 60.1 ± 2.1 |

| isomer | energy |
|---|---|
| C/C(N)=C(/C)C(=O)CO | 0.0 |
| CC1=C(CO)OCC1N | 14.3 ± 0.6 |
| C[C@H]1[C@@H](N)CO[C@@]12CO2 | 26.1 ± 0.6 |
| C[C@]12N[C@H]1CO[C@@H]2CO | 26.5 ± 0.6 |
| CC(=C=CO)C(N)CO | 38.9 ± 0.6 |

| isomer | energy |
|---|---|
| CC1=C(F)PNCC1Br | 0.0 |
| CC1=C(Br)PNCC1F | 1.0 ± 0.6 |
| CC1=CCNPC1(F)Br | 4.6 ± 0.6 |
| CC1=CCN[PH](Br)=C1F | 16.1 ± 0.6 |
| C/C=C(/C)C(F)(Br)P=N | 21.0 ± 0.7 |
| C=C[C@H](C)[C@](F)(Br)P=N | 21.7 ± 0.6 |
| C/C(CCN=P)=C(\F)Br | 32.4 ± 0.6 |

| isomer | energy |
|---|---|
| CN1C(=O)NCC1S/N=C\F | 0.0 |
| COC1=NCC(S/N=C\F)N1 | 20.9 ± 0.8 |
| COC1=NC(S/N=C\F)CN1 | 22.2 ± 0.8 |
| COC(=N)/N=C(\C)S/N=C\F | 28.8 ± 0.8 |

| isomer | energy |
|---|---|
| CC(=O)/C=C\C(=O)N=O | 0.0 |
| C#CC(C)(O)ON=C=O | 12.3 ± 2.1 |
| CC(O)=C=CC(=O)N=O | 19.6 ± 2.1 |
| CC(O)=C=C=C(O)N=O | 24.2 ± 2.1 |
| CC(O)=C=C=C([O-])[NH+]=O | 33.0 ± 2.1 |